Isomers by computed energy, kJ/mol (electronic energies, gas phase; best shapes found; from a machine-learned potential, ±3 kJ/mol)

isomer,energy
CC1CCN(/C=C/CN)C1,0
CN1CCC=CC(CN)C1,23
C=CCCN(C)/C=C/CN,83